Calculated reactions, lowest barriers found (gas phase, electronic energies; products apart; machine-learned potential)

O=CCC(C=O)N=O

| product | barrier (kcal/mol) | reaction energy (kcal/mol) | kind |
|---|---|---|---|
| O=CC1=NOC(O)C1 | 28.0 ± 0.6 | -28.4 ± 0.6 |  |
| O=CC(/C=C\O)=N/O | 30.1 ± 0.6 | -21.4 ± 0.6 |  |
| O=CC(/C=C\[O-])[NH+]=O | 42.2 ± 0.6 | +28.2 ± 0.6 | [1,3] hydrogen shift |
| O=N[C@H]1C=CO[C@H]1O | 46.0 ± 0.6 | +1.9 ± 0.6 |  |
| N=O.O=C=CCC=O | 52.6 ± 2.1 | +25.2 ± 0.6 |  |
| O=CC/C(C=O)=N/O | 52.9 ± 0.6 | -16.5 ± 0.6 | [1,3] hydrogen shift |
| O=CCC1=NOC1O | 62.3 ± 0.6 | -3.5 ± 0.6 |  |
| O=NC1CCOC1=O | 64.4 ± 0.6 | -19.5 ± 0.6 |  |

* * *

CC(O)(O)CCCO

| product | barrier (kcal/mol) | reaction energy (kcal/mol) | kind |
|---|---|---|---|
| CC(=O)CCCO.O | 47.6 ± 0.3 | +7.8 ± 0.3 | loss of water |
| C=CCC(C)(O)O.O | 71.3 ± 0.3 | +11.8 ± 0.3 | loss of water |
| CC1(O)CCCO1.O | 73.2 ± 0.3 | +3.7 ± 0.3 | loss of water |
| C.O=C(O)CCCO | 82.5 ± 0.3 | -3.3 ± 0.3 | loss of methane |
| CC(=O)O.CCCO | 83.0 ± 0.3 | +0.2 ± 0.3 | loss of acetic acid |
| C=O.CCC(C)(O)O | 94.7 ± 0.3 | +19.8 ± 0.3 | loss of formaldehyde |

* * *

C[C@H]1C(=O)N=C2CN(C)[C@H]21

| product | barrier (kcal/mol) | reaction energy (kcal/mol) | kind |
|---|---|---|---|
| C=NCC1=CC(C)C(=O)N1 | 35.7 ± 2.1 | -30.3 ± 0.7 |  |
| [C-]#[N+]C(=O)[C@H](C)[C@H]1CN1C | 75.1 ± 0.7 | +14.6 ± 0.7 |  |
| CC(=C=O)CN(C)CC#N | 85.8 ± 0.7 | -6.1 ± 0.7 |  |

* * *

NCC1=C=CCCN1

| product | barrier (kcal/mol) | reaction energy (kcal/mol) | kind |
|---|---|---|---|
| C=CC#CCN.C=N | 41.8 ± 0.6 | +16.7 ± 0.6 | retro-[4+2] cycloaddition |
| NCC1=[C-]C=CC[NH2+]1 | 58.8 ± 0.6 | +24.4 ± 0.6 | hydrogen shift |
| C1=CCCNC=1.C=N | 108.2 ± 0.6 | +27.3 ± 0.6 |  |